Hydrogen shift, calculated barrier and reaction energy (electronic energies, gas phase; closed-shell steps only)

barrier, reaction energy in kJ/mol
- CC1CC(=C=S)CN(C)C1=S → C[C@H]1C=C(C#[S+])CN(C)[C@@H]1[S-]: 311 ± 9, 251 ± 9
- [OH+]=C1CC[BH2-]O1 → OC1CCBO1: 126 ± 2, -94 ± 2
- C=C1PC2=CCN2C1=C → C=C1[P-]C2=CC[NH+]2C1=C: 231 ± 3, 109 ± 3
- CCC1CCNC1 → CC[C-]1CC[NH2+]C1: 318 ± 2, 292 ± 2
- CCC1CCNC1 → CCC1[CH-]C[NH2+]C1: 319 ± 2, 296 ± 2
- C=C1CNC=CS1 → C=C1[CH-][NH+]=CCS1: 198 ± 2, 85 ± 2
- CC1CC(=C=S)CN(C)C1=S → CC1=C([S-])[NH+](C)CC(=C=S)C1: 313 ± 3, 118 ± 3
- CO[C@H]1CNSC[C@H]1C → CO[C-]1C[NH2+]SCC1C: 351 ± 3, 345 ± 3
- C=C1NCCC1N → C=C1[NH2+]C[CH-]C1N: 346 ± 2, 322 ± 2
- CB1[C@H](C)O[C@H](C)N1C → C[BH-]1C(C)OC(C)=[N+]1C: 244 ± 3, 51 ± 3
- CC[C@]1(C)[C@H](N)C=C(F)N1C → CCC1(C)C(N)=C[C-](F)[NH+]1C: 306 ± 3, 201 ± 3
- CC1=C([O-])C(=[NH2+])CC1 → CC1CC=C(N)C1=O: 253 ± 2, -82 ± 2